Loss of hydrogen fluoride, calculated barrier (gas phase, electronic energies; closed-shell steps only)

(barrier; kcal/mol)
COCC(C)(N)N(C)F | C=NC(C)(N)COC.F | 44 ± 1
NC(CO)CC(=O)F | F.O=C1CC(CO)N1 | 44 ± 1
C=C(C)OPC(C)(C)F | C=C(C)OP=C(C)C.F | 52 ± 1
C[C@@H](F)[C@@H](C)/N=C/N=S | C=CC(C)/N=C/N=S.F | 61 ± 2
CC(=O)CC(CO)CF | C=C(CO)CC(C)=O.F | 62 ± 1
O=C1N=CCC1F | F.O=C1C=CC=N1 | 63 ± 1